Lowest calculated barriers found (gas phase, electronic energies; reactants and products apart)

reaction, barrier, reaction energy (eV)
CC#CC=O.CCO>>CCOC(C)=C=CO  1.41 ± 0.01  -0.57 ± 0.02
CC#CC=O.CCO>>CC#CC(O)OCC  1.43 ± 0.01  -0.54 ± 0.01
CC#CC=O.CCO>>CCO/C(C)=C/C=O  1.82 ± 0.01  -1.73 ± 0.01
CC#CC=O.CCO>>C/C=C(\C=O)OCC  2.13 ± 0.01  -1.28 ± 0.01
CC#CC=O.CCO>>C#CC.CCOC=O  2.33 ± 0.02  -0.58 ± 0.01
CC#CC=O.CCO>>CC(=C=CO)CCO  2.94 ± 0.01  -0.63 ± 0.01
CC#CC=O.CCO>>CC(=C=CO)C(C)O  3.08 ± 0.01  -0.75 ± 0.01
C#CC(CO)C(=O)NC>>C=C=CC(=O)NC.C=O  2.07 ± 0.03  0.89 ± 0.03
C#CC(CO)C(=O)NC>>C=C=CCO.CN=C=O  2.66 ± 0.03  0.94 ± 0.03
C#CC(CO)C(=O)NC>>C=C1OCC1C(=O)NC  3.61 ± 0.03  -0.24 ± 0.03
C#CC(CO)C(=O)NC>>C#CCCO.CN=C=O  3.97 ± 0.03  0.91 ± 0.03
C#CC(CO)C(=O)NC>>C#CCC(=O)NC.C=O  4.09 ± 0.03  0.96 ± 0.03
Cc1ccc(C=O)cc1.Cl>>Cc1ccc(C(O)Cl)cc1  0.82 ± 0.03  -0.26 ± 0.03
Cc1ccc(C=O)cc1.Cl>>CC1=CC=C(C=O)C(Cl)C1  2.07 ± 0.03  0.50 ± 0.03
Cc1ccc(C=O)cc1.Cl>>CC1=CC=C(C=O)CC1Cl  2.20 ± 0.03  0.49 ± 0.03
Cc1ccc(C=O)cc1.Cl>>C[C@@H]1C=CC(C=O)=C[C@H]1Cl  2.38 ± 0.03  0.74 ± 0.03